Calculated reaction energies (electronic energies, gas phase; relative to separate molecules; ±1 kcal/mol)

**Br.CC(Cl)c1ccc(C(F)(F)F)cc1**
→ C[C@@H](Cl)[C@]1(Br)C=C[C@H](C(F)(F)F)C=C1: ΔE = 12 kcal/mol
→ C[C@@H](Cl)[C@H]1C=C[C@@](Br)(C(F)(F)F)C=C1: ΔE = 15 kcal/mol
→ C[C@@H](Cl)C1=CC=C(C(F)(F)F)C[C@H]1Br: ΔE = 9 kcal/mol
→ C[C@@H](Cl)C1=C[C@H](Br)[C@@H](C(F)(F)F)C=C1: ΔE = 12 kcal/mol
→ C[C@@H](Cl)C1=CC=C(C(F)(F)F)C[C@@H]1Br: ΔE = 9 kcal/mol
→ C[C@@H](Cl)C1=CC=C(C(F)(F)F)[C@@H](Br)C1: ΔE = 10 kcal/mol
→ C[C@@H](Cl)C1=C[C@@H](Br)[C@H](C(F)(F)F)C=C1: ΔE = 11 kcal/mol
→ C[C@@H](Cl)[C@@H]1C=CC(C(F)(F)F)=C[C@H]1Br: ΔE = 14 kcal/mol
→ C[C@@H](Cl)[C@H]1C=CC(C(F)(F)F)=C[C@@H]1Br: ΔE = 12 kcal/mol
→ C[C@@H](Cl)C1=CC[C@@](Br)(C(F)(F)F)C=C1: ΔE = 13 kcal/mol

**Br.ClCCOc1ccccc1**
→ ClCCOC1(Br)C=CC=CC1: ΔE = 12 kcal/mol
→ ClCCOC1=CC(Br)CC=C1: ΔE = 9 kcal/mol
→ ClCCOC1=CC=CC(Br)C1: ΔE = 9 kcal/mol
→ ClCCO[C@H]1C=C[C@H](Br)C=C1: ΔE = 18 kcal/mol